Calculated reactions (electronic energies, gas phase)

NC1NCN1

| product | barrier (kcal/mol) | kind |
|---|---|---|
| C=N.N=CN | 49.8 ± 0.4 | retro-[2+2] cycloaddition |
| N=CNCN | 52.2 ± 0.3 |  |

* * *

C/C(C#N)=C(/CO)S[SiH3]

| product | barrier (kcal/mol) | kind |
|---|---|---|
| C/C(C#N)=C(\S)CO[SiH3] | 27.6 ± 0.7 |  |
| C/C(C#N)=C1/CO[SiH2]S1.[H][H] | 37.2 ± 0.6 | loss of hydrogen |
| CC1=C(S[SiH3])COC1=N | 63.4 ± 0.6 |  |
| C=C(C#N)C(=S)CO.[SiH4] | 63.4 ± 0.6 |  |
| C[C@@H](C#N)[C@]1(S[SiH3])CO1 | 71.8 ± 0.6 |  |

* * *

O/C(C#CBr)=C(/O)CCS

| product | barrier (kcal/mol) | kind |
|---|---|---|
| O=C(CCS)C(O)=C=CBr | 35.0 ± 0.8 | [1,5] hydrogen shift |
| C=C(O)C(O)C#CBr.C=S | 43.9 ± 0.7 |  |
| OC(=C=CBr)[C@@]1(O)C[C@H]1S | 72.1 ± 0.7 |  |
| O.OC(=C=CCS)C#CBr | 84.4 ± 0.7 | loss of water |